Lowest calculated barriers found (gas phase, no zero-point energy; reactants and products apart)

C#CC(N)C=O.N/C(O)=C(\N)Cl

| product | barrier (kJ/mol) | reaction energy (kJ/mol) |
|---|---|---|
| NC(=O)[C@](N)(Cl)/C=C/[C@H](N)C=O | 99 ± 4 | -242 ± 4 |
| NC(=O)[C@](N)(Cl)/C=C/[C@@H](N)C=O | 101 ± 4 | -249 ± 4 |
| N=C(Cl)[C@](N)(O)/C=C/[C@H](N)C=O | 127 ± 4 | -169 ± 4 |
| N=C(O)[C@](N)(Cl)/C=C/[C@@H](N)C=O | 136 ± 4 | -190 ± 4 |
| N/C(Cl)=C(\N)O/C=C/C(N)C=O | 244 ± 4 | -107 ± 4 |


C=C[C@H]1SO[C@@H]1C

| product | barrier (kJ/mol) | reaction energy (kJ/mol) |
|---|---|---|
| C=CC1C(C)S1=O | 195 ± 9 | -20 ± 2 |
| C=CC=S.CC=O | 209 ± 2 | -24 ± 2 |
| C=COS/C=C/C | 272 ± 2 | 4 ± 2 |


CC=C=C(C)C(C)(C)CO

| product | barrier (kJ/mol) | reaction energy (kJ/mol) |
|---|---|---|
| C/C=C\C(C)=C(C)C.C=O | 166 ± 2 | 37 ± 2 |
| CCC1=C(C)C(C)(C)CO1 | 252 ± 2 | -112 ± 2 |
| C=C(C)CO.CC#CCC | 263 ± 2 | 102 ± 2 |
| C=O.CC=C=C(C)C(C)C | 385 ± 2 | 87 ± 2 |
| CC1=C[C@H](C)C[C@@]1(C)CO | 439 ± 2 | -117 ± 2 |
| CC1=C[C@H](C)[C@@H](O)C1(C)C | 444 ± 2 | -128 ± 2 |